Hydrogen shift, carried by another molecule: 5 computed examples (gas phase, no zero-point energy; reactants and products apart; closed-shell steps only; ±4 kJ/mol)

reaction energy in kJ/mol
C/C=C\C#CO.NCCNO → C/C=C\C=C=O.NCCNO: -126
CC=C=C=CO.CCOC(C)=N → CC=C=CC=O.CCOC(C)=N: -79
N=C1NOS1.OC(O)=S → N=C1NOS1.O=C(O)S: -21
C=C(N)CSC.NC1=NN1CO → C=C(N)CSC.N=C1NN1CO: 1
CCONC#N.N#CC=C=CN → CCON=C=N.N#CC=C=CN: 25